Isomers by computed energy, kcal/mol (gas phase, no zero-point energy; best shapes found; machine-learned potential, ±0.6 kcal/mol)

CC/C(C#N)=C(\N)Cl < N#CC1(C(N)Cl)CC1 < N#C[C@@]1(Cl)CC[C@H]1N < N=CC1(C(=N)Cl)CC1
0, 9, 10, 22